Calculated reactions, lowest barriers found (gas phase, no zero-point energy; reactants and products apart; closed-shell steps only; machine-learned potential, ±3 kJ/mol)

**C#N.COC(=O)OCF**
→ COC(=O)/N=C\OCF: activation energy 264 kJ/mol, ΔE = -16 kJ/mol
→ N=CCOC(=O)OCF: activation energy 330 kJ/mol, ΔE = -31 kJ/mol
→ C/N=C\OC(=O)OCF: activation energy 332 kJ/mol, ΔE = -33 kJ/mol

**CNC.COC(=O)OCC1CC1**
→ CN(C)C(=O)OCC1CC1.CO: activation energy 159 kJ/mol, ΔE = -18 kJ/mol